Computed reactions, easiest found (gas phase, no zero-point energy; reactants and products apart; closed-shell steps only)

reaction, barrier, reaction energy (kcal/mol)
CC1CC=C1Br -> C=C/C(Br)=C/C | 33.9 ± 0.4 | -9.3 ± 0.4
CC1CC=C1Br -> C=C/C(Br)=C\C | 39.5 ± 0.4 | -7.7 ± 0.4
CC1CC=C1Br -> CC(Br)C1=CC1 | 76.4 ± 0.5 | 24.4 ± 0.4
CC1CC=C1Br -> CC1C/C1=C/Br | 79.4 ± 0.4 | 11.3 ± 0.4
C/C([SiH3])=C(\C)C(C)O -> C/C=C(\C)C(C)=[SiH2].O | 69.8 ± 0.6 | 27.7 ± 0.6
C/C([SiH3])=C(\C)C(C)O -> C.C/C([SiH3])=C(\C)C=O | 84.7 ± 0.6 | 7.6 ± 0.6
CBC(OC)=C(C)C -> C.C/[O+]=C1\[BH-]2CC21C | 55.1 ± 0.6 | 20.5 ± 0.6
CBC(OC)=C(C)C -> CB(C)OC=C(C)C | 67.3 ± 0.6 | -52.1 ± 0.6
CBC(OC)=C(C)C -> CBC(=O)C(C)(C)C | 74.2 ± 0.6 | -15.2 ± 0.6
C/C=C(/CCl)C(C)F -> C=C([C@H](C)Cl)[C@@H](C)F | 48.1 ± 0.6 | -1.2 ± 0.6
C/C=C(/CCl)C(C)F -> C=CC(=C)C(C)F.Cl | 55.9 ± 0.6 | 15.7 ± 0.6
C/C=C(/CCl)C(C)F -> C=C/C(=C\C)CCl.F | 58.2 ± 0.6 | 11.8 ± 0.6
C/C=C(/CCl)C(C)F -> C=C/C(=C/C)CCl.F | 58.3 ± 0.6 | 11.7 ± 0.6
C/C=C(/CCl)C(C)F -> C.C=C/C(=C/F)CCl | 83.2 ± 0.6 | 21.3 ± 0.6
CC1=C(C)SC(=O)C1 -> CC(=S)C(C)C=C=O | 55.2 ± 0.6 | 31.9 ± 0.6
CC1=C(C)SC(=O)C1 -> CC(=S)/C(C)=C\C=O | 56.3 ± 0.6 | 29.8 ± 0.6
CC1=C(C)SC(=O)C1 -> Cc1cc(O)sc1C | 71.6 ± 0.6 | 7.2 ± 0.6
CC1=C(C)SC(=O)C1 -> C=C1S[C@@]2(O)C[C@@]12C | 87.9 ± 0.6 | 49.2 ± 0.6
O=C(C#COCl)OC1CO1 -> O=CCOC(=O)C#COCl | 36.7 ± 0.7 | -18.9 ± 0.7
O=C(C#COCl)OC1CO1 -> O=C=C=C(OCl)OCC=O | 43.5 ± 0.7 | -26.4 ± 0.7
O=C(C#COCl)OC1CO1 -> CC(=O)OC(=O)C#COCl | 59.0 ± 2.1 | -34.3 ± 0.7
C=NC/C(OC)=C(/C)CC -> C=C/C(C)=C(\CNC)OC | 53.5 ± 0.7 | 2.9 ± 0.7
C=NC/C(OC)=C(/C)CC -> C=NCC(=O)C(C)(C)CC | 75.7 ± 2.1 | -22.8 ± 0.7
C=NC/C(OC)=C(/C)CC -> C=C(CC)C(=C)OC.C=N | 78.1 ± 0.7 | 14.3 ± 0.7
C=NC/C(OC)=C(/C)CC -> C.C=N/C=C(\OC)C(=C)C | 81.3 ± 0.7 | 12.3 ± 0.7
[BH3-]C(/C=[O+]/C)CCl -> BC(CCl)COC | 0.6 ± 0.5 | -14.3 ± 0.5
[BH3-]C(/C=[O+]/C)CCl -> BC(CCCl)OC | 7.3 ± 0.5 | -14.1 ± 0.5
Cl/C=C1\CCS1.O=C1CC=C1Br -> O=C1C=C[C@@]1(Br)[C@]1(CCl)CCS1 | 40.0 ± 0.9 | -26.6 ± 0.9
Cl/C=C1\CCS1.O=C1CC=C1Br -> Cl[C@@H]1[C@@H]2CC(=C2Br)O[C@]12CCS2 | 40.4 ± 0.8 | 30.6 ± 0.8
C=CCCON.CC(=O)C(F)=S -> CC(O)(C/C=C/CON)C(F)=S | 25.2 ± 0.8 | -19.9 ± 0.8
C=CCCON.CC(=O)C(F)=S -> CC(O)(C/C=C\CON)C(F)=S | 27.5 ± 0.8 | -19.8 ± 0.8
C=CCCON.CC(=O)C(F)=S -> C=C(CCON)S/C(F)=C(/C)O | 37.5 ± 0.9 | -13.8 ± 0.8
C=CCCON.CC(=O)C(F)=S -> C=C(CCON)C(C)(O)C(F)=S | 74.0 ± 0.9 | -17.9 ± 0.8
C=CCCON.CC(=O)C(F)=S -> NOCCCCCC(=O)C(F)=S | 74.8 ± 2.2 | -23.2 ± 0.8
CC1=CCC1[SiH3] -> C=C/C(C)=C\[SiH3] | 33.2 ± 0.5 | -9.3 ± 0.4
CC1=CCC1[SiH3] -> C=C=CCC[SiH3] | 76.1 ± 2.0 | 7.8 ± 0.4
CC1=CCC1[SiH3] -> CC1=CC=C1.[SiH4] | 83.9 ± 0.4 | 65.9 ± 0.4
C1=COPC=C1.NO[C]C1=CC1 -> NOC(C1=CC1)P1C=CC=CO1 | 4.3 ± 0.9 | -64.5 ± 0.8
C1=COPC=C1.NO[C]C1=CC1 -> NO[C][C@@]12C[C@@H]1[C@H]1C=C[C@@H]2PO1 | 11.7 ± 0.8 | -58.8 ± 0.8